Calculated relative energies of isomers, kcal/mol (electronic energies, gas phase; best shapes found; ±0.6 kcal/mol)

isomer,energy
CB1PC(C)C=C1Cl,0.0
CB/C(Cl)=C1\PC1C,36.4
CBC(C)(P)C#CCl,54.7
CBPC(C)C#CCl,54.9

isomer,energy
NC/C(F)=C/C=O,0.0
OCC1=C(F)CN1,29.2
NC/C(F)=C1/CO1,38.0